[4+2] cycloaddition, calculated barrier and reaction energy (electronic energies, gas phase; relative to separate molecules; machine-learned potential)

(barrier, reaction energy; kJ/mol)
- C=NC#COC.C=N[C]C1=CC1 → C=N[C][C@]12CN=C=C(OC)[C@H]1C2: 30 ± 4, -267 ± 4
- C/C=C(\O)N=S.C/C=C\C=C=O → C[C@H]1[C@@H](C)C(O)=NS[C@H]1C=C=O: 38 ± 9, -228 ± 9
- C/C=C(\O)N=S.C/C=C\C=C=O → C/C=C\[C@H]1C(=O)SN=C(O)[C@H]1C: 67 ± 9, -265 ± 9
- C=C1NCC1=N.O=NC1OC1=O → O=N[C@H]1O[C@]12NC1=C(CO2)NC1: 103 ± 4, -20 ± 4
- N=C=NC=O.OCC1(O)C=C1 → N=C1N=CO[C@H]2[C@@H]1[C@]2(O)CO: 106 ± 3, -205 ± 3
- C=C=C=C(F)Cl.F/C(Cl)=N/CBr → F[C@@]1(Cl)C#CCN(CBr)[C@]1(F)Cl: 140 ± 4, -11 ± 4